Loss of ammonia: 12 computed examples (electronic energies, gas phase; closed-shell steps only; from a machine-learned potential, ±0.6 kcal/mol)

(barrier; kcal/mol)
CSC(ON)C(O)O → CSC(=O)C(O)O.N: 66.7
C=C1CCC(N)(N)CC1C → C=C1CCC(=N)CC1C.N: 56.9
CO[C@@H]1OC(=O)C[C@@H]1N → COC1C=CC(=O)O1.N: 56.5
CC(N)(CO)CCO → C=C(CO)CCO.N: 81.3
CC[C@@H]1CN=C[C@H]1N → CCC1=CC=NC1.N: 72.3
C[C@@](O)([SiH3])[C@](C)(N)CO → C=C(CO)C(C)(O)[SiH3].N: 80.0
CC1=C(S)CC(N)=C1CN → C=C1C(=N)CC(S)=C1C.N: 35.4
C=N[C@@]1(Cl)CON[C@@H]1N → C=NC1(Cl)C=NOC1.N: 54.4
C#C[C@@H](NN)[C@@](N)(O)S → C#CC(NN)C(=O)S.N: 41.7
CC(N)(N)/C=C/C=O → CC(=N)/C=C/C=O.N: 58.8
CC1(N)C=C(O)CCC1 → C=C1C=C(O)CCC1.N: 73.6
CCC(=N)[C@@H](C)[C@@](C)(N)F → C=C(F)C(C)C(=N)CC.N: 84.9